Easiest reactions found, calculated (electronic energies, gas phase; reactants and products apart; closed-shell steps only; machine-learned potential)

reactant: COC(C)(C)C
product: C=C(C)C.CO
barrier: 66.5 ± 0.2 kcal/mol
reaction energy: +17.6 ± 0.3 kcal/mol

reactant: COC(C)(C)C
product: [CH2-][OH+]C(C)(C)C
barrier: 86.7 ± 0.2 kcal/mol
reaction energy: +80.8 ± 0.3 kcal/mol

reactant: COC(C)(C)C
product: C=O.CC(C)C
barrier: 88.7 ± 2.0 kcal/mol
reaction energy: +12.0 ± 0.2 kcal/mol

reactant: COC(C)(C)C
product: C.C=C(C)OC
barrier: 92.2 ± 2.0 kcal/mol
reaction energy: +16.6 ± 0.2 kcal/mol

reactant: COC(C)(C)C
product: CCC(C)OC
barrier: 126.4 ± 0.5 kcal/mol
reaction energy: +2.0 ± 0.2 kcal/mol

* * *

reactant: C=C(F)C(NC)(OC)SNC
product: CN/C(OC)=C(/C)F.CN=S
barrier: 42.1 ± 0.8 kcal/mol
reaction energy: +31.6 ± 2.1 kcal/mol

reactant: C=C(F)C(NC)(OC)SNC
product: C=O.CNS/C(NC)=C(\C)F
barrier: 51.4 ± 0.8 kcal/mol
reaction energy: +7.0 ± 0.8 kcal/mol

reactant: C=C(F)C(NC)(OC)SNC
product: C=O.CNS/C(NC)=C(/C)F
barrier: 53.0 ± 0.8 kcal/mol
reaction energy: +10.7 ± 0.8 kcal/mol

reactant: C=C(F)C(NC)(OC)SNC
product: CN[C@@]1(OC)SN(C)[C@@]1(C)F
barrier: 60.1 ± 0.8 kcal/mol
reaction energy: -9.1 ± 0.8 kcal/mol

reactant: C=C(F)C(NC)(OC)SNC
product: CN[C@@]1(OC)SN(C)C[C@H]1F
barrier: 94.9 ± 0.8 kcal/mol
reaction energy: -10.0 ± 0.8 kcal/mol

* * *

reactant: CC(=S)N1SN1Cl.C[SiH2]/C=C\O
product: C[SiH2][C@@H](C=O)[C@@](C)(S)N1SN1Cl
barrier: 21.2 ± 0.9 kcal/mol
reaction energy: -21.6 ± 0.9 kcal/mol

* * *

reactant: C#CNSCS.N#CC1(O)NO1
product: C=C(NSCS)N1OC1(O)C#N
barrier: 33.2 ± 0.8 kcal/mol
reaction energy: -43.2 ± 0.8 kcal/mol

reactant: C#CNSCS.N#CC1(O)NO1
product: OC1(/C=N/C=C=NSCS)NO1
barrier: 34.4 ± 0.8 kcal/mol
reaction energy: -26.3 ± 0.9 kcal/mol

reactant: C#CNSCS.N#CC1(O)NO1
product: C#CN[S+]([CH-]S)OC(N)(O)C#N
barrier: 38.2 ± 2.2 kcal/mol
reaction energy: -21.1 ± 0.9 kcal/mol

* * *

reactant: C=C1N[SiH]1C
product: C=[C-]/[NH+]=[SiH]\C
barrier: 44.0 ± 2.0 kcal/mol
reaction energy: +34.4 ± 2.0 kcal/mol

reactant: C=C1N[SiH]1C
product: C[SiH]1CC1=N
barrier: 49.0 ± 0.4 kcal/mol
reaction energy: +13.9 ± 0.4 kcal/mol

reactant: C=C1N[SiH]1C
product: C=[SiH]C(=C)N
barrier: 61.6 ± 0.3 kcal/mol
reaction energy: +15.4 ± 0.3 kcal/mol

reactant: C=C1N[SiH]1C
product: C#C[SiH](C)N
barrier: 64.8 ± 0.3 kcal/mol
reaction energy: -24.9 ± 0.4 kcal/mol

reactant: C=C1N[SiH]1C
product: CC1=N[SiH]1C
barrier: 73.3 ± 0.3 kcal/mol
reaction energy: -7.3 ± 0.4 kcal/mol

* * *

reactant: C=CC=C=C=N.NC1=CON1CCl
product: N=C=C1C=CC[C@@]2(N)[C@@H]1ON2CCl
barrier: 15.8 ± 0.9 kcal/mol
reaction energy: -65.2 ± 0.9 kcal/mol

* * *

reactant: B/N=C(/Cl)CC.CN1N=CC2=C1C2F
product: CC/C(Cl)=N\[BH2-]C1=CN=[N+](C)/C1=C\F
barrier: 1.8 ± 1.0 kcal/mol
reaction energy: -40.7 ± 1.0 kcal/mol

* * *

reactant: CC(C)CC(C)OCO
product: C=O.CC(C)CC(C)O
barrier: 46.5 ± 0.4 kcal/mol
reaction energy: +16.4 ± 0.4 kcal/mol

reactant: CC(C)CC(C)OCO
product: CC(=O)CC(C)C.CO
barrier: 80.2 ± 0.4 kcal/mol
reaction energy: +7.1 ± 0.4 kcal/mol

reactant: CC(C)CC(C)OCO
product: CCCC(C)C.O=CO
barrier: 89.4 ± 2.0 kcal/mol
reaction energy: -9.0 ± 0.4 kcal/mol

* * *

reactant: CN[C@@H]1SC[C@H]1O
product: C/N=C/C(O)CS
barrier: 32.2 ± 0.5 kcal/mol
reaction energy: -1.4 ± 0.5 kcal/mol

reactant: CN[C@@H]1SC[C@H]1O
product: C=S.CN/C=C/O
barrier: 53.7 ± 0.6 kcal/mol
reaction energy: +35.4 ± 0.5 kcal/mol

reactant: CN[C@@H]1SC[C@H]1O
product: C=CO.CNC=S
barrier: 66.2 ± 2.1 kcal/mol
reaction energy: +9.7 ± 0.5 kcal/mol

reactant: CN[C@@H]1SC[C@H]1O
product: CNCSCC=O
barrier: 84.2 ± 0.5 kcal/mol
reaction energy: +0.1 ± 0.5 kcal/mol

reactant: CN[C@@H]1SC[C@H]1O
product: CNC(C=O)SC
barrier: 86.8 ± 0.5 kcal/mol
reaction energy: -0.1 ± 0.5 kcal/mol

* * *

reactant: CC1(C=O)CN1.CS/C(F)=N/O
product: CS[C@@](F)(N=O)[C@@H](O)[C@]1(C)CN1
barrier: 34.5 ± 0.8 kcal/mol
reaction energy: +2.0 ± 0.8 kcal/mol

reactant: CC1(C=O)CN1.CS/C(F)=N/O
product: CC1CN1.CS/C(F)=N/OC=O
barrier: 72.2 ± 0.8 kcal/mol
reaction energy: -2.4 ± 0.8 kcal/mol

* * *

reactant: CCOC1=C(C)CNCP1
product: CCOC1=C(C)C[NH2+]C[P-]1
barrier: 43.4 ± 0.7 kcal/mol
reaction energy: +30.3 ± 0.7 kcal/mol

reactant: CCOC1=C(C)CNCP1
product: C=C.CC1CNCPC1=O
barrier: 48.0 ± 0.7 kcal/mol
reaction energy: +8.6 ± 0.7 kcal/mol

reactant: CCOC1=C(C)CNCP1
product: C=NC/C(C)=C(\P)OCC
barrier: 55.4 ± 0.7 kcal/mol
reaction energy: +19.4 ± 0.7 kcal/mol

reactant: CCOC1=C(C)CNCP1
product: C=NCC(C)C(=P)OCC
barrier: 64.6 ± 0.8 kcal/mol
reaction energy: +11.8 ± 0.7 kcal/mol

reactant: CCOC1=C(C)CNCP1
product: CC[OH+]C1=C(C)CNC[P-]1
barrier: 65.3 ± 0.7 kcal/mol
reaction energy: +58.4 ± 0.7 kcal/mol

reactant: CCOC1=C(C)CNCP1
product: C=C(C)C(OCC)PC=N
barrier: 78.7 ± 0.8 kcal/mol
reaction energy: +13.0 ± 0.7 kcal/mol

* * *

reactant: CC1=CC(C)(S)C=CC1
product: Cc1cccc(C)c1.S
barrier: 35.8 ± 0.6 kcal/mol
reaction energy: -12.1 ± 0.7 kcal/mol

reactant: CC1=CC(C)(S)C=CC1
product: CC1=C[C@@]2(C)S[C@H]2CC1
barrier: 57.0 ± 0.6 kcal/mol
reaction energy: -0.3 ± 0.6 kcal/mol

reactant: CC1=CC(C)(S)C=CC1
product: C[C@@H]1CC=C[C@@]2(C)S[C@@H]12
barrier: 58.2 ± 0.6 kcal/mol
reaction energy: -0.9 ± 0.6 kcal/mol

reactant: CC1=CC(C)(S)C=CC1
product: C[C@@H]1C=C[C@@H]2[C@H]1[C@]2(C)S
barrier: 61.3 ± 0.6 kcal/mol
reaction energy: +15.2 ± 0.6 kcal/mol

reactant: CC1=CC(C)(S)C=CC1
product: CC1=CC[C@@H]2[C@H]1[C@]2(C)S
barrier: 65.7 ± 0.7 kcal/mol
reaction energy: +12.8 ± 0.6 kcal/mol

reactant: CC1=CC(C)(S)C=CC1
product: C.Cc1cccc(S)c1
barrier: 68.4 ± 0.6 kcal/mol
reaction energy: -11.4 ± 0.6 kcal/mol

reactant: CC1=CC(C)(S)C=CC1
product: C=C(C)C/C=C\C(C)=S
barrier: 79.2 ± 0.7 kcal/mol
reaction energy: +21.3 ± 0.6 kcal/mol

reactant: CC1=CC(C)(S)C=CC1
product: C=C1CC[C@@H]2[C@H]1[C@]2(C)S
barrier: 85.4 ± 0.6 kcal/mol
reaction energy: +15.8 ± 0.6 kcal/mol